[1,3] hydrogen shift, calculated (gas phase, electronic energies; closed-shell steps only; ±0.6 kcal/mol)

(barrier, reaction energy; kcal/mol)
C=C(NC)C(Cl)C(C)=S>>C/N=C(/C)C(Cl)C(C)=S  64  -1
CS(=O)(=O)CCCC=O>>C=S(=O)(O)CCCC=O  64  47
COCC(CC#N)CC=O>>COCC(/C=C/O)CC#N  69  10
COC(CC=O)C[N+](=O)[O-]>>COC(/C=[N+](/[O-])O)CC=O  69  16
C#CCC(C)CC=O>>C#CCC(C)/C=C/O  70  9
C=C=NC[SiH3]>>C=C/N=C\[SiH3]  73  -3